[1,2] hydrogen shift: 12 computed examples (electronic energies, gas phase; closed-shell steps only)

reaction energy, barrier in kcal/mol
OC1CCN=N1>>OC1=[NH+][N-]CC1  +26.1 ± 0.4  69.2 ± 0.4
COCC1CCN=N1>>COCC1CC=[NH+][N-]1  +22.8 ± 0.6  71.1 ± 0.6
FC(F)(F)OC1CCN=N1>>FC(F)(F)OC1CC=[NH+][N-]1  +16.6 ± 0.7  63.9 ± 0.7
FC(F)(F)c1ccc(C2CCN=N2)cc1>>FC(F)(F)c1ccc([C-]2CCN=[NH+]2)cc1  +15.2 ± 1.1  63.2 ± 1.1
C1C[C@H]([C@H]2CO2)N=N1>>C1C[C-](C2CO2)[NH+]=N1  +20.5 ± 0.6  66.1 ± 0.6
OCCC1CCN=N1>>OCC[C-]1CCN=[NH+]1  +22.2 ± 0.6  69.4 ± 0.6
C=C(C)C1CCN=N1>>C=C(C)[C-]1CCN=[NH+]1  +13.8 ± 0.6  67.4 ± 0.6
CCC(C)N1NC=C1O>>CCC(C)[N+]1=C(O)C[N-]1  +14.1 ± 0.6  45.0 ± 0.6
COC1=NSC(C)=CC1C>>COC1N=[S+][C-](C)C=C1C  +29.7 ± 0.7  83.2 ± 2.1
CCCSN(C)[SiH2]C(C)(N)N>>CCCS[NH+](C)[SiH-]C(C)(N)N  +35.4 ± 0.8  72.8 ± 0.8
N/N=C1\CCCN=N1>>N/N=C1\CCC=[NH+][N-]1  +8.4 ± 0.6  59.2 ± 0.6
FC(F)(F)C1CCN=N1>>FC(F)(F)C1CC=[NH+][N-]1  +19.8 ± 0.6  65.8 ± 0.6